C=CCC1CO1 with 6 partners: lowest calculated barriers found (gas phase, electronic energies; relative to the pair in contact; products in contact; machine-learned potential)

| partner | products | barrier (kJ/mol) | reaction energy (kJ/mol) |
|---|---|---|---|
| hydroxide | C=C/C=C/C[O-].O | 33 ± 1 | -73 ± 1 |
| methanethiolate | C=CCC([O-])CSC | 42 ± 2 | -65 ± 2 |
| cyanomethanide | C=CCC([O-])CCC#N | 49 ± 3 | -159 ± 3 |
| borohydride | B.C=CCC(C)[O-] | 84 ± 2 | +19 ± 2 |
| chloride | C=CCC(Cl)C[O-] | 89 ± 2 | +66 ± 2 |
| bromide | C=CCC(Br)C[O-] | 104 ± 2 | +93 ± 2 |